Loss of ethane, calculated (gas phase, electronic energies; products apart; closed-shell steps only; machine-learned potential)

(barrier, reaction energy; kJ/mol)
C=CNC(C)(CC)C(=C)CC → C=C/N=C(\C)C(=C)CC.CC: 425 ± 3, 52 ± 3
CCC1(O)CNSC1 → CC.O=C1CNSC1: 382 ± 2, 72 ± 2
CCO/C(C#N)=C(/F)PCC → CC.CC/P=C(\F)C(=O)C#N: 250 ± 3, 38 ± 3
CC/C(=N/CCCS)NN → CC.NN=C=NCCCS: 389 ± 3, 91 ± 3
CCC(=N)C(C)[SiH3] → CC.CC([SiH3])C#N: 422 ± 2, 24 ± 2
CCOC(C)COCO → CC.CC(=O)COCO: 375 ± 2, -1 ± 2